Computed reactions, easiest found (gas phase, no zero-point energy; reactants and products apart)

{
 "reactant": "C=CN=C=O.O=C1CSC1O",
 "reactions_kcal_mol": [
  {
   "product": "O=C1N=CC[C@]2(CS[C@H]2O)O1",
   "reaction_energy": -20.9,
   "barrier": 22.8,
   "error": 0.8,
   "type": "[4+2] cycloaddition"
  },
  {
   "product": "C/C=N\\C(=O)OC1SCC1=O",
   "reaction_energy": -16.3,
   "barrier": 36.9,
   "error": 0.8,
   "type": "addition"
  },
  {
   "product": "O=C1N=CCO[C@]12CS[C@H]2O",
   "reaction_energy": -5.6,
   "barrier": 41.0,
   "error": 0.8,
   "type": "[4+2] cycloaddition"
  },
  {
   "product": "C=CNC(=O)OC1=CSC1O",
   "reaction_energy": -6.8,
   "barrier": 43.4,
   "error": 0.8,
   "type": "addition"
  },
  {
   "product": "C=C/N=C(/O)OC1SCC1=O",
   "reaction_energy": 0.2,
   "barrier": 43.8,
   "error": 0.8,
   "type": "addition"
  },
  {
   "product": "O=C1/N=C\\CCC(=O)C(O)S1",
   "reaction_energy": -22.6,
   "barrier": 49.2,
   "error": 2.1
  }
 ]
}

{
 "reactant": "CC(C)(C)SC(O)S",
 "reactions_kcal_mol": [
  {
   "product": "CC(C)(C)SC=O.S",
   "reaction_energy": 2.9,
   "barrier": 38.4,
   "error": 0.6,
   "type": "loss of hydrogen sulfide"
  },
  {
   "product": "CC(C)(C)SC=S.O",
   "reaction_energy": 5.5,
   "barrier": 38.9,
   "error": 0.6,
   "type": "loss of water"
  },
  {
   "product": "CC(C)(C)S.O=CS",
   "reaction_energy": 6.7,
   "barrier": 47.0,
   "error": 0.6
  }
 ]
}

{
 "reactant": "C=C=C(F)CC.C=CNP",
 "reactions_kcal_mol": [
  {
   "product": "C#C[C@](F)(CC)[C@H](C)NP",
   "reaction_energy": -22.3,
   "barrier": 40.8,
   "error": 0.7,
   "type": "addition"
  }
 ]
}

{
 "reactant": "C/C=C\\C=C1CCC1",
 "reactions_kcal_mol": [
  {
   "product": "C=C/C=C\\C1CCC1",
   "reaction_energy": 1.7,
   "barrier": 39.8,
   "error": 0.4,
   "type": "[1,5] hydrogen shift"
  },
  {
   "product": "CC1C=CC12CCC2",
   "reaction_energy": 10.7,
   "barrier": 50.5,
   "error": 0.4,
   "type": "ring closure (ring of 4)"
  },
  {
   "product": "CC/C=C/C1=CCC1",
   "reaction_energy": 1.1,
   "barrier": 71.9,
   "error": 0.3,
   "type": "[1,5] hydrogen shift"
  },
  {
   "product": "C=C/C=C/C1CCC1",
   "reaction_energy": 0.5,
   "barrier": 72.9,
   "error": 0.3,
   "type": "[1,5] hydrogen shift"
  },
  {
   "product": "C(=C1CCC1)C1CC1",
   "reaction_energy": 11.6,
   "barrier": 74.6,
   "error": 2.0
  },
  {
   "product": "CC/C=C/[C@@]12C[C@@H]1C2",
   "reaction_energy": 19.9,
   "barrier": 95.0,
   "error": 0.3
  },
  {
   "product": "C/C=C\\C#CCCC",
   "reaction_energy": 4.3,
   "barrier": 108.8,
   "error": 0.5
  }
 ]
}

{
 "reactant": "C=C(C(N)CCF)N(C)S",
 "reactions_kcal_mol": [
  {
   "product": "CN1S[C@]1(C)[C@@H](N)CCF",
   "reaction_energy": -1.4,
   "barrier": 50.9,
   "error": 0.7
  },
  {
   "product": "C=CC(N)C(=C)N(C)S.F",
   "reaction_energy": 15.4,
   "barrier": 64.3,
   "error": 0.7,
   "type": "loss of hydrogen fluoride"
  },
  {
   "product": "C=C(/C=C/CF)N(C)S.N",
   "reaction_energy": 13.3,
   "barrier": 69.2,
   "error": 0.7,
   "type": "loss of ammonia"
  },
  {
   "product": "C=C(/C=C\\CF)N(C)S.N",
   "reaction_energy": 15.1,
   "barrier": 69.2,
   "error": 0.7,
   "type": "loss of ammonia"
  },
  {
   "product": "CN(S)[C@]1(F)CCC[C@H]1N",
   "reaction_energy": -20.1,
   "barrier": 82.1,
   "error": 0.8
  }
 ]
}

{
 "reactant": "CC(Br)C=C=N.SC1COCS1",
 "reactions_kcal_mol": [
  {
   "product": "C[C@H](Br)/C=C(\\N)S[C@H]1COCS1",
   "reaction_energy": -33.5,
   "barrier": 37.0,
   "error": 0.9,
   "type": "addition"
  }
 ]
}

{
 "reactant": "C#CC(C)(C)C#CC",
 "reactions_kcal_mol": [
  {
   "product": "C=C=C1C(=C)C1(C)C",
   "reaction_energy": 9.6,
   "barrier": 49.3,
   "error": 0.4
  },
  {
   "product": "C#C.C=C(C)C#CC",
   "reaction_energy": 22.6,
   "barrier": 100.2,
   "error": 0.3,
   "type": "loss of acetylene"
  },
  {
   "product": "C=C1CC1(C)C#CC",
   "reaction_energy": 2.4,
   "barrier": 101.8,
   "error": 0.3
  }
 ]
}

{
 "reactant": "C1=C[C@@H]2S[C@H]12.OC/C=C/CO",
 "reactions_kcal_mol": [
  {
   "product": "OC/C=C/CO[C@H]1C[C@@H]2S[C@H]12",
   "reaction_energy": -31.8,
   "barrier": 45.2,
   "error": 0.8,
   "type": "addition"
  }
 ]
}